Calculated start, saddle point and product (gas phase, no zero-point energy; from a machine-learned potential, ±0.6 kcal/mol)

CO[C@@H]1OCO[C@H]1F → COC1=COCO1.F (loss of hydrogen fluoride)

15
reactant, positions in Å
C -0.002 -0.151 2.177
O 0.676 0.159 0.968
C -0.189 0.592 -0.028
O -1.064 -0.409 -0.481
C -0.342 -1.172 -1.419
O 0.695 -0.337 -1.921
C 0.641 0.873 -1.268
F -0.014 1.808 -2.041
H -0.720 -0.955 2.026
H -0.523 0.732 2.559
H 0.754 -0.462 2.890
H -0.800 1.434 0.299
H -1.018 -1.459 -2.220
H 0.122 -2.042 -0.953
H 1.644 1.241 -1.077

15
transition state, 67 kcal/mol above the reactant
C -0.229 0.539 2.278
O 0.739 0.123 1.311
C 0.209 -0.015 0.072
O -0.264 -1.357 -0.192
C -0.348 -1.399 -1.556
O 0.825 -0.589 -2.029
C 1.057 0.224 -1.076
F -0.584 1.762 -1.368
H -1.003 -0.219 2.391
H -0.676 1.486 1.979
H 0.307 0.657 3.214
H -0.535 0.901 -0.393
H -1.201 -0.853 -1.962
H -0.233 -2.403 -1.943
H 1.799 0.994 -1.214

15
product, +22 kcal/mol relative to the reactant
C -0.362 0.354 2.128
O 0.846 0.166 1.367
C 0.658 -0.240 0.122
O -0.159 -1.319 -0.096
C -0.291 -1.327 -1.519
O 0.881 -0.730 -2.033
C 1.232 0.160 -1.021
F -1.101 2.166 -0.729
H -0.946 -0.561 2.143
H -0.941 1.169 1.698
H -0.036 0.609 3.129
H -0.381 1.583 -0.820
H -1.163 -0.716 -1.782
H -0.377 -2.347 -1.870
H 2.002 0.882 -1.208

Bond lengths, start to saddle to product (Å; atoms in order): C3-H12 1.09, 1.27, 2.30; C7-F8 1.38, 2.27, 3.09; F8-H12 2.50, 1.30, 0.93